Loss of water, calculated reaction energy and barrier (electronic energies, gas phase; products apart; closed-shell steps only; from a machine-learned potential, ±0.5 kcal/mol)

reaction energy, barrier in kcal/mol
- CSSC(C)O → C=CSSC.O: 16, 73
- O/N=C/CC(O)O → O.O=CC/C=N/O: 13, 49
- CO[C@H]1[C@H](C)C[C@]1(C)O → CO[C@@H]1C(C)=C[C@H]1C.O: 21, 76
- CO[C@H]1[C@H](C)C[C@]1(C)O → COC1=C(C)CC1C.O: 16, 77
- CO[C@H](CO)[C@H](O)CN → CO/C(=C/CN)CO.O: 12, 73
- O=C1CN(O)C1=O → O.O=C1C=NC1=O: -17, 62
- OC(F)C1=CCC=CC1 → F/C=C1/C=CC=CC1.O: 17, 89
- O/N=C/CC(O)O → N#CCC(O)O.O: -31, 62
- NC(O)SC(=C=O)CS → N=CSC(=C=O)CS.O: 12, 52
- CC(C[SiH3])C(C)(C)O → CC(C)=C(C)C[SiH3].O: 13, 72